Calculated reactions (electronic energies, gas phase; products apart; from a machine-learned potential)

reactant: CO[CH:1]1C=N[CH:2]=CS1
product: CO[C-:1]1C=N[CH2:2]C=[S+]1
bonds: broken C1–H3; formed C2–H3
barrier: 48.5 ± 0.6 kcal/mol
reaction energy: 31.1 ± 0.6 kcal/mol

reactant: CO[CH:1]1C=NC=[CH:2]S1
product: CO[C:1]1=CN=C[CH2:2]S1
bonds: broken C1–H3; formed C2–H3
barrier: 50.6 ± 0.6 kcal/mol
reaction energy: 1.5 ± 0.6 kcal/mol

reactant: C1=C[N:4]=C[CH:3]([O:2][CH3:1])S1
product: C1=C[NH:4]C=[CH:3]S1.[CH2:1]=[O:2]
bonds: broken C1–H5, O2–C3; formed N4–H5
barrier: 56.6 ± 0.6 kcal/mol
reaction energy: 16.2 ± 0.6 kcal/mol

reactant: CO[CH:1]1SC=CN=[CH:2]1
product: CO[C:1]1=[S+][CH-]C=N[CH2:2]1
bonds: broken C1–H3; formed C2–H3
barrier: 63.0 ± 0.6 kcal/mol
reaction energy: 24.8 ± 0.6 kcal/mol

reactant: C1=[CH:3]SC(O[CH3:1])[CH:2]=N1
product: C1=N[C@@H:2]2[C@@H](O[CH2:1]2)S[CH2:3]1
bonds: broken C1–H4; formed C1–C2, C3–H4
barrier: 66.3 ± 0.6 kcal/mol
reaction energy: 3.4 ± 0.6 kcal/mol

reactant: C[O:1][CH:2]1SC=CN=[CH:3]1
product: C1=CS[CH:2]=[C:3]=N1.C[OH:1]
bonds: broken O1–C2, C3–H4; formed O1–H4
barrier: 85.4 ± 0.6 kcal/mol
reaction energy: 64.0 ± 0.6 kcal/mol

---

reactant: C[C@H](CC[C@@H:2](C)N=[CH2:1])[CH:3]=[O:4]
product: C[C@@H]1CC[C:2](C)=N[CH2:1][C@@H:3]1[OH:4]
bonds: broken C2–H5; formed C1–C3, O4–H5
barrier: 52.9 ± 0.7 kcal/mol
reaction energy: -14.2 ± 0.7 kcal/mol

reactant: C=N[C@@H](C)[CH2:1][CH2:2][C@H:3](C)C=[O:4]
product: C/[CH:3]=C\[OH:4].C=NC(C)[CH:1]=[CH2:2]
bonds: broken C1–H5, C2–C3; formed O4–H5
barrier: 62.1 ± 0.7 kcal/mol
reaction energy: 33.6 ± 0.7 kcal/mol

reactant: C[C@H](C=O)CC[C@H:3](C)[N:2]=[CH2:1]
product: CC(C=O)CC[CH2:3]C.[CH:1]#[N:2]
bonds: broken C1–H4, N2–C3; formed C3–H4
barrier: 79.2 ± 2.1 kcal/mol
reaction energy: 4.2 ± 0.7 kcal/mol

---

reactant: C=C1C[CH2:1][CH:2]2C(F)=[C:3]2C1
product: C=C1C[C@@H:1]2[CH:2]=C(F)[C@@H:3]2C1
bonds: broken C1–H4, C2–C3; formed C1–C3, C3–H4
barrier: 44.6 ± 2.1 kcal/mol
reaction energy: -34.3 ± 0.6 kcal/mol

reactant: C=C1CC[CH:1]2C(F)=[C:2]2[CH2:3]1
product: C=C1CC[CH2:1]C(F)=[C:2]=[CH:3]1
bonds: broken C1–C2, C3–H4; formed C1–H4
barrier: 60.0 ± 2.1 kcal/mol
reaction energy: -17.6 ± 0.7 kcal/mol

reactant: F[C:3]1=[C:4]2C[C:2](=[CH2:1])CCC12
product: F[C@@:3]12[C@@H]3CC[C@@:2]4(C[C@@:4]341)[CH2:1]2
bonds: formed C1–C3, C2–C4
barrier: 64.7 ± 0.7 kcal/mol
reaction energy: 10.3 ± 0.6 kcal/mol